Loss of formaldehyde, calculated barrier (gas phase, no zero-point energy; closed-shell steps only)

barrier in kcal/mol
C=NC(N)OC | C/N=C/N.C=O | 39.0 ± 0.4
OCOC(O)Br | C=O.OC(O)Br | 52.4 ± 0.4
N#Cc1ccc(C(=O)CCC(=O)CO)cc1 | C=O.N#Cc1ccc(C(=O)CCC=O)cc1 | 108.3 ± 1.1
C/C=C(\[SiH2]C)C(C)(CO)SO | C=O.CC/C([SiH2]C)=C(/C)SO | 49.2 ± 0.8
O=C(CO)CCC(=O)c1ccc(F)cc1 | C=O.O=CCCC(=O)c1ccc(F)cc1 | 108.4 ± 1.1
COCC(=O)CCC=O | C=C(O)CCC=O.C=O | 63.3 ± 0.4
CC(C)C(C)(C)CCO | C=O.CC(C)C(C)(C)C | 91.1 ± 0.4
CON1/C(=C/C=O)C1Br | C=O.O=CCC1=NC1Br | 33.5 ± 0.6
COC(N)(C#CCO)C1CC1 | C=O.NC(=C=CCO)C1CC1 | 43.0 ± 0.8
CCO[Si](C)(CO)CCl | C=O.CCO[SiH](C)CCl | 100.9 ± 0.6
C=NC(N)OCF | C=O.N/C=N/CF | 43.9 ± 0.5
C/C=C(OCO)\C(CN)=N\C | C=O.CCC(=O)/C(CN)=N/C | 34.8 ± 0.8
COc1ccc(C(=O)CCC(=O)F)cc1 | C=O.O=C(F)CCC(=O)c1ccccc1 | 106.2 ± 1.1
COC(=O)N(C)C#CP | C=O.CN([C]O)C#CP | 99.4 ± 0.6
COCSN(C)OC | C=O.CON(C)SC | 77.7 ± 0.6